Easiest reactions found, calculated (electronic energies, gas phase; relative to separate molecules; products apart, ions in contact; from a machine-learned potential)

CB(C)CC(N)F
* CB(C)CC=N.F, barrier 47.0 ± 0.5 kcal/mol, reaction energy 16.9 ± 0.5 kcal/mol
* CB(C)C.N=CF, barrier 99.8 ± 0.5 kcal/mol, reaction energy 20.1 ± 0.5 kcal/mol


CCC(=C=O)C(S)(OC)SC
* CCC(=C=O)C(=S)OC.CS, barrier 32.3 ± 0.8 kcal/mol, reaction energy -2.7 ± 0.8 kcal/mol
* CCC(=C=O)C(=S)SC.CO, barrier 34.1 ± 0.8 kcal/mol, reaction energy -2.0 ± 0.8 kcal/mol
* CC[C@@H](C#[O+])[C@@]([S-])(OC)SC, barrier 36.6 ± 0.8 kcal/mol, reaction energy 25.8 ± 0.8 kcal/mol
* CCC(C(=O)SC)C(=S)OC, barrier 39.0 ± 0.8 kcal/mol, reaction energy -30.7 ± 0.8 kcal/mol
* CC[C@@H]1C(=O)S[C@]1(OC)SC, barrier 43.3 ± 0.9 kcal/mol, reaction energy -20.6 ± 0.8 kcal/mol
* CC[C@@]1(C=O)S[C@@]1(OC)SC, barrier 45.0 ± 2.1 kcal/mol, reaction energy -6.8 ± 0.8 kcal/mol
* CCC#CO.COC(=S)SC, barrier 47.3 ± 0.8 kcal/mol, reaction energy 33.2 ± 0.8 kcal/mol
* C=S.CC/C(C=O)=C(/S)OC, barrier 48.4 ± 0.8 kcal/mol, reaction energy 20.5 ± 0.8 kcal/mol
* C=O.CC/C(C=O)=C(/S)SC, barrier 50.0 ± 0.8 kcal/mol, reaction energy 2.7 ± 0.8 kcal/mol


CCOC(O)(Cl)Cl
* CCOC(=O)Cl.Cl, barrier 20.4 ± 0.5 kcal/mol, reaction energy -9.6 ± 0.5 kcal/mol
* CCO.O=C(Cl)Cl, barrier 43.2 ± 0.5 kcal/mol, reaction energy 6.5 ± 0.5 kcal/mol
* CCCl.O=C(O)Cl, barrier 57.6 ± 0.5 kcal/mol, reaction energy -11.4 ± 0.5 kcal/mol
* C=C.OC(O)(Cl)Cl, barrier 64.7 ± 0.5 kcal/mol, reaction energy 20.5 ± 0.5 kcal/mol


C=C[C@@]1(N=O)N[C@@]1(C)O
* C=CC(/N=C(/C)O)=N/O, barrier 14.7 ± 0.6 kcal/mol, reaction energy -39.7 ± 0.6 kcal/mol
* C=CC1=NOC(C)(O)N1, barrier 19.8 ± 0.6 kcal/mol, reaction energy -46.4 ± 0.6 kcal/mol
* C=CC(N)(N=O)C(C)=O, barrier 44.2 ± 0.6 kcal/mol, reaction energy -17.1 ± 0.6 kcal/mol


CC1=CN2CN12.CP/C=C(/O)F
* CC1=CN2CN12.CPCC(=O)F, barrier 18.6 ± 0.9 kcal/mol, reaction energy -23.4 ± 0.8 kcal/mol


COCC1C=CC=C/C1=[O+]\CO
* C=[O+]CC1CC=CC=C1OCO, barrier 35.1 ± 0.5 kcal/mol, reaction energy 25.9 ± 0.5 kcal/mol
* C.O=CC1C=CC=C/C1=[O+]\CO, barrier 91.2 ± 2.1 kcal/mol, reaction energy 5.1 ± 0.5 kcal/mol


CN1N=C1CF.CP/C(O)=N\O
* CPC(=O)N(O)C1(CF)NN1C, barrier 5.2 ± 0.8 kcal/mol, reaction energy -40.3 ± 0.8 kcal/mol
* CP[C@@](O)(N=O)N1[C@H](CF)N1C, barrier 37.8 ± 0.8 kcal/mol, reaction energy -11.9 ± 0.8 kcal/mol


C[C@@H]1[C@H](Cl)[C@]1(F)C(=O)F
* C=CC(Cl)/C(F)=C(\O)F, barrier 42.7 ± 0.7 kcal/mol, reaction energy 17.3 ± 0.6 kcal/mol
* CC(F)/C(=C/Cl)C(=O)F, barrier 60.1 ± 0.7 kcal/mol, reaction energy -13.0 ± 0.6 kcal/mol
* C/C(CCl)=C(\F)C(=O)F, barrier 61.5 ± 0.6 kcal/mol, reaction energy -12.5 ± 0.6 kcal/mol
* CC/C(Cl)=C(/F)C(=O)F, barrier 62.8 ± 0.6 kcal/mol, reaction energy -10.6 ± 0.6 kcal/mol
* CC1=C(C(=O)F)C1Cl.F, barrier 79.5 ± 0.6 kcal/mol, reaction energy 23.7 ± 0.6 kcal/mol
* C[C@@H]1[C@H](Cl)C1(F)F.[C-]#[O+], barrier 98.8 ± 0.7 kcal/mol, reaction energy 13.5 ± 0.6 kcal/mol